Loss of methanethiol, calculated barrier (gas phase, no zero-point energy; closed-shell steps only; from a machine-learned potential, ±0.6 kcal/mol)

(barrier; kcal/mol)
- CSC(C)C(C)=C=N → C/C=C(/C)C#N.CS: 42.1
- CC#CC(C)(NC)SC → CC#C/C(C)=N/C.CS: 41.4
- CO[C@H](Cl)[C@@](C)(S)OC → COC(Cl)C(C)=O.CS: 76.5
- CO[C@H](Cl)[C@@](C)(S)OC → COC(C)(Cl)C=O.CS: 83.1
- C=C(SC)C(C)(C)F → C#CC(C)(C)F.CS: 84.8
- CC#CC(C)(NC)SC → C=C=C=C(C)NC.CS: 51.2